Isomers, calculated energies in kcal/mol (gas phase, electronic energies; best shapes found; from a machine-learned potential, ±0.6 kcal/mol)

CC(=O)[C@H]1C[C@H]1Cl < O=CC[C@H]1C[C@H]1Cl < CC(Cl)/C=C1\CO1 < OC/C=C1\CC1Cl < Cl[C@@H]1C[C@@H]1[C@H]1CO1
0.0, 7.7, 26.5, 29.2, 29.6

---

C/C=C(/C#CC(C)=N)OC=O < CC=C=C=C(OC=O)C(C)=N < CC1=C=C=C(OC=O)C(C)N1
0.0, 7.7, 42.3

---

C=NNC(=O)C1CP(C)CO1 < C=NNC(=O)/C=C/P(C)CO < C/N=N/C(=O)C1CP(C)CO1
0.0, 12.2, 15.1

---

C=CC(C=O)B(O)O < O=CC/C=C\B(O)O < OB(O)C1C=COC1 < O=C[C@@H]1C[C@H]1B(O)O < O/C=C1\CC1B(O)O
0.0, 0.7, 1.7, 1.8, 23.8